Easiest reactions found, calculated (gas phase, no zero-point energy; products apart; machine-learned potential, ±0.4 kcal/mol)

Reactions of BCS(C)=O

| product | barrier (kcal/mol) | reaction energy (kcal/mol) |
|---|---|---|
| BC.C=S=O | 27.6 | 15.0 |
| [BH2-]=C[S+](C)O | 33.8 | 5.2 |
| BC[S+]([CH2-])O | 50.6 | 29.8 |